Loss of ethanol, calculated barrier and reaction energy (electronic energies, gas phase; products apart; closed-shell steps only; machine-learned potential)

(barrier, reaction energy; eV)
- CCOC(S)=C=C=O → CCO.O=C=C=C=S: 1.72 ± 0.02, 0.10 ± 0.03
- CCOC(CC=O)NCl → CCO.O=CC/C=N\Cl: 2.28 ± 0.03, 0.55 ± 0.03
- C/C=C/SC(C)(NN)OCC → C/C=C/S/C(C)=N/N.CCO: 2.33 ± 0.03, 0.25 ± 0.03
- CCOC(CC)/N=C/Cl → CC/C=N\[C]Cl.CCO: 2.64 ± 0.03, 2.14 ± 0.03
- C/C=C(\CCOCC)OC → C=C/C(=C\C)OC.CCO: 2.94 ± 0.02, 0.64 ± 0.02
- CCOCCCCl → C=CCCl.CCO: 3.04 ± 0.02, 0.82 ± 0.02
- CCON(/C=N/S)CC → CCN=C=NS.CCO: 3.05 ± 0.03, -0.64 ± 0.03
- CCOC(C)COCO → C=CCOCO.CCO: 3.20 ± 0.02, 0.83 ± 0.02
- CCOC(C)COCO → C/C=C\OCO.CCO: 3.24 ± 0.02, 0.76 ± 0.02